Lowest calculated barriers found (gas phase, no zero-point energy; reactants and products apart; closed-shell steps only)

Start: C=P.CN(C)CC(N)=O
  CPOC(=N)CN(C)C   barrier 17.9 ± 0.6 kcal/mol   reaction energy -21.2 ± 0.6 kcal/mol  (addition)
  CPO/C(N)=C/N(C)C   barrier 26.8 ± 0.6 kcal/mol   reaction energy -8.7 ± 0.6 kcal/mol  (addition)
  CN(C)CC(=N)OCP   barrier 28.7 ± 0.6 kcal/mol   reaction energy -1.1 ± 0.6 kcal/mol  (addition)
  C=PC(N)(O)CN(C)C   barrier 52.5 ± 0.6 kcal/mol   reaction energy 4.2 ± 0.6 kcal/mol  (addition)

Start: CN(C)OC#CN
  CN(C)C(N)=C=O   barrier 11.4 ± 0.5 kcal/mol   reaction energy -59.8 ± 0.5 kcal/mol  ([1,3] shift of a group)
  C[N+]1(C)O[C-]=C1N   barrier 31.1 ± 0.5 kcal/mol   reaction energy 26.1 ± 0.5 kcal/mol  (ring closure (ring of 4))

Start: C=NC(=N)CC
  CCC1=NCN1   barrier 46.5 ± 0.4 kcal/mol   reaction energy 8.7 ± 0.4 kcal/mol  (ring closure (ring of 4))
  C=C.CN=C=N   barrier 59.6 ± 0.4 kcal/mol   reaction energy 23.2 ± 0.4 kcal/mol  (loss of ethylene)
  C=N/C(N)=C/C   barrier 70.0 ± 0.4 kcal/mol   reaction energy 4.2 ± 0.4 kcal/mol  ([1,3] hydrogen shift)
  C/N=C1/NC1C   barrier 74.0 ± 0.4 kcal/mol   reaction energy 25.4 ± 0.4 kcal/mol
  C=NC#N.CC   barrier 102.9 ± 0.4 kcal/mol   reaction energy 16.0 ± 0.4 kcal/mol  (loss of ethane)

Start: C=CC(=N)SF.COC(=O)ON1OS1
  COC1(ON2OS2)NC(SF)=CCO1   barrier 26.0 ± 1.0 kcal/mol   reaction energy -4.8 ± 1.0 kcal/mol  ([4+2] cycloaddition)
  N/C(=C\CCOC(=O)ON1OS1)SF   barrier 44.3 ± 1.0 kcal/mol   reaction energy -26.0 ± 1.0 kcal/mol  (addition)

Start: CC(=O)NCCO.NO
  CC(O)(NCCO)ON   barrier 36.3 ± 0.6 kcal/mol   reaction energy 5.3 ± 0.6 kcal/mol  (addition)
  CC(O)(NO)NCCO   barrier 37.8 ± 0.6 kcal/mol   reaction energy 3.5 ± 0.6 kcal/mol  (addition)

Start: CNCCO[SiH3]
  CN1CCO[SiH2]1.[H][H]   barrier 44.5 ± 0.4 kcal/mol   reaction energy 0.0 ± 0.4 kcal/mol  (loss of hydrogen)
  C=CO[SiH3].CN   barrier 69.5 ± 0.4 kcal/mol   reaction energy 17.1 ± 0.4 kcal/mol  (loss of methylamine)
  CNCC1O[SiH2]1.[H][H]   barrier 87.2 ± 0.5 kcal/mol   reaction energy 47.7 ± 0.4 kcal/mol  (loss of hydrogen)

Start: CBC.CC(=O)NB(O)O
  CB(C)NC(C)=O.OBO   barrier 7.7 ± 0.7 kcal/mol   reaction energy 0.7 ± 0.7 kcal/mol
  CB(C)N(B(O)O)C(C)=O.[H][H]   barrier 30.1 ± 0.7 kcal/mol   reaction energy -8.7 ± 0.7 kcal/mol
  C.CBN(B(O)O)C(C)=O   barrier 32.7 ± 0.7 kcal/mol   reaction energy -14.2 ± 0.7 kcal/mol
  CBNB(O)O.CC(C)=O   barrier 38.5 ± 0.7 kcal/mol   reaction energy -12.4 ± 0.7 kcal/mol

Start: C=C1SN(C)CCCC1=O
  C=NCCCC(=O)C(C)=S   barrier 34.0 ± 0.7 kcal/mol   reaction energy 0.7 ± 0.7 kcal/mol
  C/N=C/CCC(=O)C(C)=S   barrier 43.4 ± 0.7 kcal/mol   reaction energy -4.9 ± 0.7 kcal/mol
  CN1CCCC(=O)C(=S)C1   barrier 57.4 ± 0.7 kcal/mol   reaction energy -2.5 ± 0.7 kcal/mol  ([1,3] shift of a group)
  OC1=C2CCN(CCC1)S2   barrier 66.8 ± 0.9 kcal/mol   reaction energy 12.5 ± 0.7 kcal/mol
  C=CCN(C)SC(C)=C=O   barrier 69.0 ± 0.7 kcal/mol   reaction energy 22.1 ± 0.7 kcal/mol

Start: CNC1CC/C(=C(/C)O)C1
  CC/C(C/C=N/C)=C(/C)O   barrier 99.5 ± 0.7 kcal/mol   reaction energy 9.8 ± 0.7 kcal/mol

Start: C=C=C(SC(=O)NC)C(O)Br
  Br.C=C=C(C=O)SC(=O)NC   barrier 27.0 ± 0.8 kcal/mol   reaction energy 9.3 ± 0.8 kcal/mol  (loss of hydrogen bromide)
  CNC(=S)OCC#CC(O)Br   barrier 40.4 ± 0.8 kcal/mol   reaction energy 16.1 ± 0.8 kcal/mol  ([3,3] sigmatropic shift)
  CC#CSC(=O)NC.O=CBr   barrier 41.2 ± 0.8 kcal/mol   reaction energy 10.4 ± 0.8 kcal/mol
  C=CC(=S)C(O)Br.CN=C=O   barrier 46.0 ± 0.8 kcal/mol   reaction energy 4.7 ± 0.8 kcal/mol
  C=C=C(S/C(O)=N\C)C(O)Br   barrier 51.0 ± 0.8 kcal/mol   reaction energy 16.8 ± 0.8 kcal/mol  ([1,3] hydrogen shift)
  C=C1OC(NC)S/C1=C(\O)Br   barrier 71.1 ± 0.8 kcal/mol   reaction energy 6.8 ± 0.8 kcal/mol

Start: C#[N+][O-].CSCC(N)=O
  CSCC(=N)O/C=N\O   barrier 14.4 ± 0.6 kcal/mol   reaction energy -7.3 ± 0.6 kcal/mol  (addition)
  C#N.CS(=O)CC(N)=O   barrier 48.0 ± 0.6 kcal/mol   reaction energy -38.6 ± 0.7 kcal/mol  (substitution at oxygen)
  C=NOC.NC(=O)C=S   barrier 64.5 ± 0.6 kcal/mol   reaction energy 2.8 ± 0.6 kcal/mol

Start: C=C1OC(C)=C1SC#CN=N
  C=C=C(SC#CN=N)C(C)=O   barrier 26.2 ± 0.8 kcal/mol   reaction energy -14.6 ± 0.8 kcal/mol  (ring opening)
  C=C1OC2(C)NN=C=[C-][S+]=C12   barrier 34.0 ± 0.8 kcal/mol   reaction energy 16.4 ± 0.8 kcal/mol  (ring closure (ring of 7))